Reactions found by calculation (electronic energies, gas phase; products apart; from a machine-learned potential)

reactant: COC1=N[C@H:1]([Br:2])[C@@H](Br)[CH2:3]1
product: COC1=[CH:3]C(Br)[CH:1]=N1.[BrH:2]
bonds: broken C1–Br2, C3–H4; formed Br2–H4
reaction energy: 29.9 ± 0.6 kcal/mol
barrier: 36.6 ± 0.7 kcal/mol

reactant: COC1=N[C@H](Br)[C@@H:1]([Br:2])[CH2:3]1
product: COC1=NC(Br)[CH:1]=[CH:3]1.[BrH:2]
bonds: broken C1–Br2, C3–H4; formed Br2–H4
reaction energy: 20.0 ± 0.6 kcal/mol
barrier: 55.2 ± 0.6 kcal/mol

reactant: Br[C@H]1CC([O:2][CH3:1])=[N:3][C@@H]1Br
product: Br[C@H]1CC(=[O:2])[N:3]([CH3:1])[C@@H]1Br
bonds: broken C1–O2; formed C1–N3
reaction energy: -20.5 ± 0.6 kcal/mol
barrier: 58.1 ± 0.6 kcal/mol

reactant: COC1=N[C@H:1](Br)[C@@H:2]([Br:3])C1
product: COC1=N[C:1](Br)=[CH:2]C1.[BrH:3]
bonds: broken C1–H4, C2–Br3; formed Br3–H4
reaction energy: 22.1 ± 0.6 kcal/mol
barrier: 63.7 ± 0.7 kcal/mol

reactant: COC1=N[C@H:1]([Br:2])[C@@H:3](Br)[CH2:4]1
product: COC(/N=[CH:1]\[CH:3](Br)[Br:2])=[CH2:4]
bonds: broken C1–Br2, C3–C4; formed Br2–C3
reaction energy: 36.0 ± 0.6 kcal/mol
barrier: 73.9 ± 0.6 kcal/mol

reactant: COC1=[N:1][C@H](Br)[C@@H](Br)[CH2:2]1
product: COC1=[CH:2][C@H](Br)[C@@H](Br)[NH:1]1
bonds: broken C2–H3; formed N1–H3
reaction energy: 9.4 ± 0.6 kcal/mol
barrier: 88.4 ± 0.7 kcal/mol

---

reactant: COC(=[O:1])[CH:2](C)[C:3](C=S)=[C:4]=O
product: COC1=[C:2](C)[CH:3](C=S)[C:4](=O)[O:1]1
bonds: broken C2–H5; formed O1–C4, C3–H5
reaction energy: 8.2 ± 0.8 kcal/mol
barrier: 54.9 ± 0.8 kcal/mol

reactant: CC(C(=O)O[CH3:1])C(C=S)=[C:2]=O
product: CC(C(=O)[O+]=[CH2:1])/C(=C/[S-])[CH:2]=O
bonds: broken C1–H3; formed C2–H3
reaction energy: 55.3 ± 2.1 kcal/mol
barrier: 73.4 ± 2.1 kcal/mol

reactant: COC(=[O:1])[CH:2](C)C(=C=O)C=S
product: CO/C([OH:1])=[C:2](\C)C(=C=O)C=S
bonds: broken C2–H3; formed O1–H3
reaction energy: 25.4 ± 0.8 kcal/mol
barrier: 75.5 ± 0.8 kcal/mol

reactant: C[O:1][C:2](=O)[CH:3](C)C(=C=O)C=S
product: C[C:3](C(=C=O)C=S)=[C:2]=O.C[OH:1]
bonds: broken O1–C2, C3–H4; formed O1–H4
reaction energy: 42.9 ± 0.8 kcal/mol
barrier: 79.5 ± 0.8 kcal/mol

reactant: CC(C([O:2][CH3:1])=[O:3])C(C=[S:5])=[C:4]=O
product: CC1C(=[O:2])[O:3][C:4](=O)/C1=C\[S:5][CH3:1]
bonds: broken C1–O2; formed C1–S5, O3–C4
reaction energy: -27.4 ± 0.8 kcal/mol
barrier: 80.6 ± 0.9 kcal/mol

---

reactant: CC[N:2](N)/C(OC#[CH:1])=C(/C)O
product: CC[N+:2]1(N)/C(=C(/C)O)O[C-]=[CH:1]1
bonds: formed C1–N2
reaction energy: 23.5 ± 0.8 kcal/mol
barrier: 34.7 ± 0.8 kcal/mol

reactant: C#[C:1][O:2]/C(=C(/O)[CH3:3])N(N)CC
product: C#[CH:1].CCN(N)C(C(O)=[CH2:3])=[O:2]
bonds: broken C1–O2, C3–H4; formed C1–H4
reaction energy: -18.8 ± 0.8 kcal/mol
barrier: 64.7 ± 2.1 kcal/mol